Calculated start, saddle point and product (gas phase, no zero-point energy; from a machine-learned potential, ±0.6 kcal/mol)

CC1(PCN)CC1=O → C=C(O)/C(C)=P/CN

18
reactant, positions in Å
C 1.42 1.31 0.85
C 0.15 1.02 0.07
P 0.33 -0.19 -1.30
C 0.06 -1.76 -0.35
N 0.07 -2.87 -1.30
C -1.22 1.08 0.85
C -0.82 2.10 -0.12
O -1.07 3.14 -0.66
H 1.79 0.42 1.34
H 2.19 1.69 0.19
H 1.23 2.07 1.62
H -0.99 -0.06 -1.81
H -0.91 -1.74 0.15
H 0.83 -1.81 0.42
H 0.99 -2.96 -1.73
H -0.12 -3.74 -0.83
H -1.99 0.36 0.58
H -1.18 1.34 1.90

18
transition state, 28.1 kcal/mol above the reactant
C 0.86 0.54 1.45
C -0.01 0.70 0.24
P 0.19 -0.14 -1.25
C 0.62 -1.89 -0.81
N 0.79 -2.65 -2.04
C -1.50 2.41 1.19
C -1.11 1.66 0.09
O -1.70 1.71 -1.05
H 1.00 -0.51 1.69
H 1.85 0.96 1.26
H 0.45 1.04 2.32
H -1.18 0.28 -1.63
H -0.21 -2.31 -0.25
H 1.50 -1.86 -0.16
H 1.62 -2.36 -2.54
H 0.89 -3.64 -1.84
H -2.41 2.98 1.13
H -0.88 2.49 2.07

18
product, -15.4 kcal/mol relative to the reactant
C 0.35 0.20 1.49
C -0.27 0.48 0.15
P -0.16 -0.50 -1.22
C 0.92 -1.92 -0.71
N 1.06 -2.80 -1.87
C -1.23 2.58 1.04
C -1.07 1.71 0.03
O -1.67 2.00 -1.15
H 0.90 -0.74 1.49
H 1.04 1.00 1.76
H -0.42 0.15 2.26
H -1.51 1.29 -1.79
H 0.42 -2.47 0.08
H 1.87 -1.53 -0.32
H 1.52 -2.32 -2.63
H 1.63 -3.60 -1.64
H -1.83 3.47 0.89
H -0.78 2.42 2.00

Changing bonds at start, saddle and product (Å; atoms numbered as listed): C2-C6 1.58, 2.45, 2.48; P3-H12 1.41, 1.48, 2.31; O8-H12 3.40, 1.63, 0.96